Easiest reactions found, calculated (gas phase, electronic energies; reactants and products apart; closed-shell steps only; machine-learned potential)

From O=C[C@@H]1NO[C@@H]1Cl
  N=CC=O.O=CCl   barrier 41.3 ± 2.1 kcal/mol   energy change -36.3 ± 0.5 kcal/mol
  N=C(C=O)C(O)Cl   barrier 83.7 ± 0.5 kcal/mol   energy change -50.8 ± 0.5 kcal/mol

* * *

From C=C1COC(C=N)(OC)N1
  C=C1CO[C@@]2(OC)[C@H](N)N12   barrier 42.1 ± 0.8 kcal/mol   energy change 17.1 ± 0.7 kcal/mol
  C=C1CO/C(=C/N)N1.C=O   barrier 48.0 ± 0.7 kcal/mol   energy change 17.6 ± 0.7 kcal/mol
  C=C1COC(C=N)=N1.CO   barrier 49.4 ± 0.7 kcal/mol   energy change 8.1 ± 0.7 kcal/mol
  C=C1COC(=C=N)N1.CO   barrier 66.3 ± 0.7 kcal/mol   energy change 43.1 ± 0.7 kcal/mol
  C=C(CO)/N=C(/C=N)OC   barrier 67.5 ± 0.7 kcal/mol   energy change 8.3 ± 0.7 kcal/mol
  COC12CNCC(=N1)CO2   barrier 118.5 ± 0.7 kcal/mol   energy change 35.4 ± 0.7 kcal/mol

* * *

From CNOC(=O)OC(C)(O)Br
  CC(=O)Br.CNOC(=O)O   barrier 17.5 ± 0.7 kcal/mol   energy change 2.9 ± 0.7 kcal/mol
  Br.CNOC(=O)OC(C)=O   barrier 26.7 ± 0.7 kcal/mol   energy change 6.1 ± 0.7 kcal/mol
  C=N.CC(O)(Br)OC(=O)O   barrier 40.9 ± 0.7 kcal/mol   energy change -20.8 ± 0.7 kcal/mol

* * *

From COCC(C)(O)C(O)=C(C)C
  C=C(C)/C(O)=C(\C)O.COC   barrier 76.3 ± 2.1 kcal/mol   energy change 23.6 ± 0.4 kcal/mol
  C.CC(C)=C(O)C(C)(O)C=O   barrier 114.3 ± 0.5 kcal/mol   energy change -1.4 ± 0.4 kcal/mol

* * *

From C=C(C)[C@@]1(C#N)C(=C)C[C@@H]1C
  C=CCC(=C)C(=C=N)C(=C)C   barrier 51.6 ± 0.8 kcal/mol   energy change 21.4 ± 0.8 kcal/mol
  CC1=CC[C@@H]2C[C@H](C)[C@@]12C#N   barrier 109.2 ± 0.8 kcal/mol   energy change 6.1 ± 0.8 kcal/mol

* * *

From CC1=C(N)S1.NCC1(F)C=N1
  C[C@@]1([C@H]2N[C@]2(F)CN)SC1=N   barrier 1.6 ± 0.8 kcal/mol   energy change -57.5 ± 0.8 kcal/mol